[1,3] hydrogen shift, calculated barrier and reaction energy (gas phase, electronic energies; closed-shell steps only; machine-learned potential)

(barrier, reaction energy; kcal/mol)
C=C(F)PC(C)OC>>COC(C)/P=C(\C)F  67.0 ± 0.6  -1.3 ± 0.6
CC(=O)C(C)ON(O)CO>>C=C(O)C(C)ON(O)CO  77.2 ± 0.7  14.9 ± 0.7
CC(=O)NC1=NC1C>>C=C(O)NC1=NC1C  73.8 ± 0.6  21.5 ± 0.6
C=CN1C(=O)NCC1C>>C=CN1C(O)=NCC1C  56.4 ± 0.6  17.4 ± 0.6
CC(=O)/C=C(\[O-])CCl>>CC(=O)C/C([O-])=C/Cl  60.2 ± 0.6  13.2 ± 0.6
CC1CC=C1N(C)C>>CC1=C(N(C)C)CC1  90.2 ± 0.6  -0.1 ± 0.6
NSC(O)CC(=O)CO>>NSC(O)/C=C(\O)CO  73.0 ± 0.6  11.3 ± 0.6
N=NC1C/C1=C(/[SiH3])P>>N/N=C1/C/C1=C(/[SiH3])P  65.3 ± 0.6  5.1 ± 0.6
N=C(O)C(N=C=O)OCBr>>NC(=O)C(N=C=O)OCBr  37.7 ± 0.7  -15.9 ± 0.7
C[C@@H]1[C@@H](S)CN(C)[C@H]1C=O>>CC1C(S)C[NH+](C)C1[C-]=O  55.1 ± 0.8  53.9 ± 0.8
NSC(O)CC(=O)CO>>NSC(O)C/C(O)=C\O  73.0 ± 0.7  13.0 ± 0.6
C[C@@H](N)[C@@H](C)O>>C[C-](O)C(C)[NH3+]  75.0 ± 0.4  72.3 ± 0.4
C=C(CO)C(C)(F)F>>C/C(=C/O)C(C)(F)F  73.6 ± 0.6  -6.9 ± 0.6
O=CCC(=S)C=O>>O=C/C=C(/S)C=O  59.2 ± 0.5  -1.9 ± 0.5
CN(C)/C(O)=C\[SiH3]>>C[NH+](C)/C([O-])=C\[SiH3]  30.3 ± 0.5  7.8 ± 0.5
CS/C(C)=N\C(=S)C(C)O>>C=C(NC(=S)C(C)O)SC  62.5 ± 0.7  2.5 ± 0.7
CC1(CCC=C(O)O)CO1>>CC1(CCCC(=O)O)CO1  55.7 ± 0.4  -22.6 ± 0.4
C[C@@H]1C(=N)C=C[C@@H]1O>>CC1=C(N)C=CC1O  78.8 ± 0.6  3.7 ± 0.6
NC(O)=C=C[SiH3]>>N=C(O)/C=C\[SiH3]  42.1 ± 0.4  -28.0 ± 0.4
CC1NCCCC1=O>>CC1=C(O)CCCN1  74.0 ± 0.6  8.0 ± 0.6
C=C(C)C(N)C(C)=C=C(N)F>>C=C(C)C(N)/C(C)=C/C(=N)F  69.5 ± 0.8  -27.4 ± 0.8
N=CCC(N)=C=CCl>>N=CCC(=N)/C=C/Cl  51.6 ± 0.6  -15.1 ± 0.6
C/C([O-])=C/C(=O)CC1CC1>>CC(=O)C/C([O-])=C\C1CC1  75.1 ± 0.4  18.5 ± 0.4
C=CN(CCN)/C(O)=C/C>>C=C[NH+](CCN)/C(O)=[C-]/C  77.1 ± 0.7  71.8 ± 0.7
O=C(F)CC1ON=CC1=O>>O=C1C=NOC1/C=C(/O)F  77.5 ± 0.7  23.6 ± 0.7